Computed reactant, transition state and product (gas phase, no zero-point energy; machine-learned potential, ±0.5 kcal/mol)

C=C(C)C#CC(C)OC → C=C(C)C=C=CC.C=O (loss of formaldehyde)

Reactant (Å):
C -1.37 -1.49 -2.49
C -0.24 -1.54 -1.76
C 0.86 -2.51 -2.03
C -0.04 -0.64 -0.66
C 0.20 0.10 0.27
C 0.46 1.00 1.40
C 1.82 1.66 1.27
O -0.49 2.04 1.48
C -1.79 1.57 1.77
H -1.51 -2.18 -3.31
H -2.15 -0.78 -2.27
H 1.79 -1.99 -2.26
H 1.05 -3.13 -1.15
H 0.61 -3.16 -2.87
H 0.43 0.41 2.32
H 2.61 0.90 1.23
H 1.86 2.25 0.36
H 1.99 2.31 2.13
H -2.16 0.91 0.97
H -1.81 1.01 2.71
H -2.43 2.44 1.85

Transition state (Å), 47 kcal/mol above it:
C -1.86 -1.19 -1.85
C -0.63 -1.35 -1.33
C 0.32 -2.41 -1.79
C -0.15 -0.48 -0.27
C 0.87 -0.18 0.43
C 1.17 0.69 1.45
C 2.04 1.89 1.20
O -0.43 1.54 1.79
C -1.49 1.23 1.10
H -2.21 -1.83 -2.64
H -2.52 -0.41 -1.49
H 1.26 -1.96 -2.12
H 0.56 -3.08 -0.96
H -0.11 -2.99 -2.60
H 1.27 0.25 2.43
H 3.09 1.60 1.22
H 1.82 2.32 0.23
H 1.87 2.63 1.97
H -1.09 0.30 0.20
H -2.26 0.64 1.60
H -1.85 1.97 0.38

Product (Å), at 6 kcal/mol:
C -1.91 -1.58 -2.33
C -0.83 -1.35 -1.56
C 0.48 -2.03 -1.80
C -0.92 -0.42 -0.44
C 0.07 -0.14 0.38
C 1.06 0.15 1.18
C 2.04 1.27 0.96
O -0.31 2.85 2.94
C -1.06 2.23 2.23
H -1.86 -2.27 -3.16
H -2.85 -1.08 -2.14
H 1.27 -1.30 -1.98
H 0.78 -2.61 -0.92
H 0.42 -2.70 -2.65
H 1.19 -0.45 2.08
H 3.06 0.89 0.95
H 1.85 1.77 0.01
H 1.95 2.01 1.76
H -1.88 0.07 -0.28
H -1.66 1.39 2.60
H -1.19 2.48 1.16

Changing bonds at start, saddle and product (Å; atoms numbered as listed): C6-O8 1.41, 1.85, 3.50; C9-H19 1.09, 1.36, 3.41; C4-H19 3.10, 1.31, 1.09